Addition, calculated (gas phase, electronic energies; relative to separate molecules; closed-shell steps only; from a machine-learned potential)

(barrier, reaction energy; eV)
- CNPC(C)=O.N=CC(N)CO → CN/P(=[NH+]/CC(N)CO)=C(\C)[O-]: 1.78 ± 0.04, -1.20 ± 0.04
- C=CSC(=C)F.NNCCN=S → C=C(F)SC(C)NNCCN=S: 2.35 ± 0.09, -0.84 ± 0.09
- C=C(C)C(=N)S.C=CCCCF → C=C(CCCF)C/C(C)=C(\N)S: 1.80 ± 0.04, -0.82 ± 0.04
- CC(C)(F)C#N.CNC(N)=S → C/N=C(\N)SC(=N)C(C)(C)F: 0.67 ± 0.03, 0.08 ± 0.03
- C/C=C(/C)CF.C[C@]1(O)O[C@H]1Br → C[C@@H](CF)[C@H](C)O[C@@]1(C)O[C@H]1Br: 2.30 ± 0.04, -0.50 ± 0.04
- C1=C[C@@H]2C[C@H]1C2.O=C1NNN1 → OC1([C@H]2[C@H]3C=C[C@@H]2C3)NNN1: 3.64 ± 0.03, 0.11 ± 0.03
- CC(=S)OCl.ClCC1C=N1 → CC(S)(OCl)N1C=C1CCl: 1.43 ± 0.03, 0.77 ± 0.03
- C=NCC(=N)F.OC=C=C1CO1 → C=N/C=C(/F)NC1(/C=C\O)CO1: 1.40 ± 0.04, -1.96 ± 0.04
- O=NC#CCF.OCO/C=N/O → [O-]N=C=C(CF)/[N+](O)=C\OCO: 0.69 ± 0.04, -0.94 ± 0.04
- Clc1conc1Br.NC1CC=C1O → NC1=C(O)[C@H]([C@@H]2ON=C(Br)[C@H]2Cl)C1: 1.56 ± 0.04, -0.75 ± 0.04